Ring opening, calculated barrier and reaction energy (gas phase, electronic energies)

(barrier, reaction energy; kcal/mol)
- Cl/C=C(\Cl)C1=CCC1 → C=CC(=C)/C(Cl)=C/Cl: 36.4 ± 0.6, -3.4 ± 0.6
- C=C(C)C1(O)C=CC1 → C=C/C=C(\O)C(=C)C: 36.2 ± 0.3, -17.3 ± 0.3
- CC1CC=C(Cl)C(N)=N1 → C=C/C(Cl)=C(N)\N=C/C: 47.8 ± 0.7, 22.9 ± 0.6
- O=C1NC2=C1SC2 → N=C1CSC1=C=O: 9.4 ± 0.5, -34.4 ± 0.5
- CSCN1OC2=C[C@@H]1[C@@H]2F → CSCN1C=C/C(=C\F)O1: 9.2 ± 2.1, -101.5 ± 2.1
- O=C=C(F)OC1=NCC1 → C=NC(=C)OC(F)=C=O: 37.6 ± 0.6, 1.2 ± 0.6
- N=C1OC2=CC=NCC12 → C=N/C=C\C1=CC(=N)O1: 38.5 ± 0.6, 21.6 ± 0.6
- NC1=C(N=O)CN1 → C=C(N=O)C(=N)N: 28.5 ± 0.5, -11.6 ± 0.5
- CN1OC1(O)C=O → C/[N+]([O-])=C(/O)C=O: 43.7 ± 0.5, -11.8 ± 0.5
- N#CC1=C2[C@@H](F)OC[C@@H]2[C@H]1Br → N#C/C(=C\Br)C1=CCOC1F: 22.6 ± 0.8, -22.6 ± 0.8
- O=C1C=NC1CS → O=C=C/N=C/CS: 31.6 ± 0.5, -1.4 ± 0.5
- NC[C@@H]1C(=S)[C@H]2OC=C12 → NCC1C(=S)C=C1C=O: 13.5 ± 0.6, -54.4 ± 0.6
- CC(F)C1=CNCO1 → C=[NH+]/C=C(\[O-])C(C)F: 21.5 ± 0.6, 6.1 ± 0.6
- C1=C2CCC=C2S1 → S=CC1=C=CCC1: 42.8 ± 2.1, 38.1 ± 2.1